Calculated reactions, lowest barriers found (gas phase, electronic energies; reactants and products apart; closed-shell steps only; from a machine-learned potential)

# O=CO.OCCl
* OC(O)OCCl, barrier 1.73 ± 0.02 eV   ΔE = -0.06 ± 0.02 eV
* O.O=COCCl, barrier 1.94 ± 0.02 eV   ΔE = 0.03 ± 0.02 eV

# C=CC(=C)OC.COC(=O)CO
* C=CC(COCC(=O)OC)OC, barrier 3.11 ± 0.02 eV   ΔE = -0.09 ± 0.02 eV
* C=C=C(COC(CO)OC)OC, barrier 3.39 ± 0.02 eV   ΔE = 1.46 ± 0.02 eV

# CSCOC(=S)CP(C)C
* C=C(S)OCSC.C=PC, barrier 2.24 ± 0.03 eV   ΔE = 2.14 ± 0.03 eV
* CP(C)CC=S.CSC=O, barrier 3.03 ± 0.03 eV   ΔE = 0.59 ± 0.03 eV
* CP(C)C=C=S.CSCO, barrier 3.28 ± 0.03 eV   ΔE = 1.27 ± 0.03 eV
* CCSOC(=S)CP(C)C, barrier 3.87 ± 0.04 eV   ΔE = 0.41 ± 0.03 eV

# C=P.OCCO
* CPOCCO, barrier 1.14 ± 0.02 eV   ΔE = -1.54 ± 0.02 eV
* OCCOCP, barrier 1.65 ± 0.02 eV   ΔE = -0.59 ± 0.02 eV
* OCCCPO, barrier 2.34 ± 0.09 eV   ΔE = -2.00 ± 0.02 eV
* C=POCCO.[H][H], barrier 2.34 ± 0.02 eV   ΔE = -0.20 ± 0.02 eV

# CC(=S)OCC(=O)O
* CC1(S)OCC(=O)O1, barrier 2.21 ± 0.03 eV   ΔE = 0.10 ± 0.02 eV
* CC1(S)OC=C(O)O1, barrier 2.35 ± 0.03 eV   ΔE = 1.34 ± 0.03 eV
* C=C1OCC(O)(O)S1, barrier 2.37 ± 0.03 eV   ΔE = 0.94 ± 0.02 eV
* CC(=S)OC(=O)CO, barrier 2.68 ± 0.02 eV   ΔE = 0.57 ± 0.02 eV
* C=C(S)OCC(=O)O, barrier 2.90 ± 0.02 eV   ΔE = 0.81 ± 0.02 eV
* CC([S-])/[O+]=C\C(=O)O, barrier 3.39 ± 0.03 eV   ΔE = 2.49 ± 0.09 eV
* COC(C)=S.O=C=O, barrier 3.43 ± 0.02 eV   ΔE = -0.33 ± 0.02 eV
* CC(=S)OC=C(O)O, barrier 3.51 ± 0.02 eV   ΔE = 1.13 ± 0.02 eV
* CC1OCC(=O)OS1, barrier 3.70 ± 0.02 eV   ΔE = 1.09 ± 0.02 eV

# CCO.O=CO
* CCOC(O)O, barrier 1.62 ± 0.01 eV   ΔE = -0.12 ± 0.01 eV
* CCOC=O.O, barrier 1.80 ± 0.01 eV   ΔE = -0.19 ± 0.01 eV
* CCOC(=O)O.[H][H], barrier 3.40 ± 0.01 eV   ΔE = 0.04 ± 0.01 eV
* OCCC(O)O, barrier 3.54 ± 0.01 eV   ΔE = -0.12 ± 0.01 eV